Lowest calculated barriers found (gas phase, electronic energies; products apart; closed-shell steps only)

reaction, reaction energy, barrier (kcal/mol)
O=CNC(B(O)O)C(=O)O -> O=C(O)C(/[NH+]=C\O)=[B-](O)O | 22.4 ± 0.7 | 38.2 ± 0.7
O=CNC(B(O)O)C(=O)O -> O=BO.O=CNC=C(O)O | 49.4 ± 0.7 | 43.8 ± 0.7
O=CNC(B(O)O)C(=O)O -> O=C(O)C(/N=C/O)B(O)O | 14.6 ± 0.7 | 51.2 ± 0.7
O=CNC(B(O)O)C(=O)O -> O.O=C=C(NC=O)B(O)O | 35.0 ± 0.7 | 77.1 ± 0.7
O=CNC(B(O)O)C(=O)O -> O=C=O.O=CNCB(O)O | -5.0 ± 0.7 | 79.0 ± 0.7
O=CNC(B(O)O)C(=O)O -> O=CNC(B(O)O)=C(O)O | 21.8 ± 0.7 | 79.1 ± 0.7
CC(=O)CN[C@H](C(=O)O)[C@H]1CO1 -> CC(=O)CNC(C(C)=O)C(=O)O | -27.1 ± 0.8 | 62.3 ± 2.2
COC(Nc1cccs1)C(=O)O -> COC(/[NH+]=C1\CC=CS1)C(=O)[O-] | 31.4 ± 0.8 | 34.4 ± 0.8
COC(Nc1cccs1)C(=O)O -> COC(/[NH+]=C1/CC=CS1)C(=O)[O-] | 32.0 ± 0.8 | 44.6 ± 0.8
COC(Nc1cccs1)C(=O)O -> COC(/N=C1\C=CCS1)C(=O)O | 8.2 ± 0.8 | 106.1 ± 0.8
NC(C(=O)O)c1ccc(Cl)cc1 -> N[C@]1(c2ccc(Cl)cc2)O[C@@H]1O | 31.3 ± 0.8 | 55.0 ± 0.9
NC(C(=O)O)c1ccc(Cl)cc1 -> NCc1ccc(Cl)cc1.O=C=O | -4.7 ± 0.8 | 79.2 ± 0.8
NC(C(=O)O)c1ccc(Cl)cc1 -> Clc1ccccc1.N=CC(=O)O | 21.8 ± 0.8 | 110.0 ± 0.8
NCC(NCCl)C(=O)O -> C=NC(CN)C(=O)O.Cl | 17.8 ± 0.6 | 30.3 ± 0.6
NCC(NCCl)C(=O)O -> C=N.OC(O)=CNCCl | 48.7 ± 0.6 | 56.5 ± 0.6
NCC(NCCl)C(=O)O -> NCCNCCl.O=C=O | -5.5 ± 0.6 | 77.0 ± 0.6
NCC(NCCl)C(=O)O -> NCC(NCCl)=C(O)O | 22.1 ± 0.6 | 80.3 ± 0.6
NCC(NCCl)C(=O)O -> NCC(=C=O)NCCl.O | 39.8 ± 0.6 | 82.8 ± 0.6
C=C(C)NC(C(=O)O)c1ccccc1 -> C=C1CC(O)(O)C(c2ccccc2)N1 | 6.0 ± 1.0 | 48.0 ± 1.0
C=C(C)NC(C(=O)O)c1ccccc1 -> CC1=NC(c2ccccc2)C(O)(O)C1 | -0.4 ± 1.0 | 62.8 ± 1.0
CC(C)NC(C#N)C(=O)O -> CC(C)NC=C=N.O=C=O | 18.3 ± 0.7 | 50.6 ± 0.7
CC(C)NC(C#N)C(=O)O -> CC(C)/N=C/C(=O)O.[C-]#[NH+] | 34.0 ± 0.7 | 51.4 ± 0.7
CC(C)NC(C#N)C(=O)O -> CC(C)N1C(C#N)C1(O)O | 28.4 ± 0.7 | 66.1 ± 0.7
CC(C)NC(C#N)C(=O)O -> CC(C)NC(C#N)=C(O)O | 8.3 ± 0.7 | 68.0 ± 0.7
CC(C)NC(C#N)C(=O)O -> CC(C)NCC#N.O=C=O | -10.4 ± 0.7 | 75.4 ± 0.7
CC(=O)NC(CN)C(=O)O -> C[C@]1(O)N[C@H](CN)C(=O)O1 | 10.5 ± 0.7 | 36.5 ± 0.7
CC(=O)NC(CN)C(=O)O -> CC(=O)N/C(C[NH3+])=C(/[O-])O | 23.4 ± 0.7 | 49.5 ± 0.7
CC(=O)NC(CN)C(=O)O -> C=N.CC(=O)NC=C(O)O | 44.2 ± 0.7 | 51.0 ± 0.7
CC(=O)NC(CN)C(=O)O -> CC1=NC(CN)C(O)(O)O1 | 14.7 ± 0.7 | 51.8 ± 0.7
CC(=O)NC(CN)C(=O)O -> C=C(O)NC(CN)C(=O)O | 26.5 ± 0.7 | 72.0 ± 0.7
CC(=O)NC(CN)C(=O)O -> CC(=O)NCCN.O=C=O | -4.0 ± 0.7 | 83.3 ± 0.7
CC(=O)NC(CN)C(=O)O -> CC(=O)/N=C\C(=O)O.CN | 38.4 ± 0.7 | 107.4 ± 0.7
C[Si](C)(C)[C@H](N[C@@H]1CO1)C(=O)O -> C[Si](C)(C)C(/N=C/CO)C(=O)O | -15.8 ± 0.8 | 34.0 ± 0.8
C[Si](C)(C)[C@H](N[C@@H]1CO1)C(=O)O -> CC(=O)NC(C(=O)O)[Si](C)(C)C | -45.8 ± 0.8 | 60.5 ± 2.2
C[Si](C)(C)[C@H](N[C@@H]1CO1)C(=O)O -> CO/C=N/C(C(=O)O)[Si](C)(C)C | -15.8 ± 0.8 | 65.2 ± 0.8
COCC(N)C(=O)O -> COCC1NC1(O)O | 36.7 ± 0.6 | 72.0 ± 0.6
COCC(N)C(=O)O -> CO/C=C/C(=O)O.N | 8.2 ± 0.6 | 73.2 ± 0.6
COCC(N)C(=O)O -> COCCN.O=C=O | -3.3 ± 0.6 | 74.3 ± 0.6
COCC(N)C(=O)O -> COCC=N.O.[C-]#[O+] | 35.4 ± 0.6 | 76.7 ± 0.6
COCC(N)C(=O)O -> COCC1NC1=O.O | 49.9 ± 0.6 | 81.2 ± 0.6
COCC(N)C(=O)O -> COCC(N)=C=O.O | 43.4 ± 0.6 | 83.7 ± 0.6
CC(C)NC(C(=O)O)P(C)C -> C.C/C=N/C(C(=O)O)P(C)C | 16.5 ± 0.8 | 104.2 ± 0.8
NC(C(=O)O)c1ccccc1 -> N/C=C1/C=CC=CC1.O=C=O | 18.9 ± 0.8 | 59.4 ± 0.8
NC(C(=O)O)c1ccccc1 -> NC(=C(O)O)c1ccccc1 | 17.0 ± 0.8 | 75.3 ± 0.8
NC(C(=O)O)c1ccccc1 -> NCc1ccccc1.O=C=O | -4.3 ± 0.8 | 77.0 ± 0.8
NC(C(=O)O)c1ccccc1 -> NC(=C=O)c1ccccc1.O | 37.4 ± 0.8 | 82.2 ± 0.8
NC(C(=O)O)c1ccccc1 -> N=CC(=O)O.c1ccccc1 | 22.1 ± 0.8 | 106.5 ± 0.8